Isomers, calculated energies in kJ/mol (gas phase, no zero-point energy; best shapes found)

C=C(CO)/N=C(\F)CN  0
NCC1(F)CC(CO)=N1  24 ± 3
CC1(/N=C(\F)CN)CO1  36 ± 3
C/C(CO)=N\C1(F)CN1  49 ± 3

S=C1C=N/C1=N\S  0
S=NC1=[NH+]C=C1[S-]  92 ± 9
C1=C(C23N=S2N3)S1  119 ± 9
S=NC1=C2SC2N1  223 ± 9
S=NC12NC=C1S2  294 ± 9

CC/C=C(/C)CC  0
C/C=C/C(C)CC  2 ± 1
CC[C@H]1C[C@@H]1CC  30 ± 1

B/C=C(\N)[SiH3]  0
[SiH3]C1=C[BH2-][NH2+]1  10 ± 2
[NH2+]=CC1[BH2-][SiH2]1  31 ± 1
BCC(=N)[SiH3]  43 ± 1
BCC(N)=[SiH2]  124 ± 1

CB1CO1  0
C/C=B/O  34 ± 1
C=BOC  69 ± 1
CBC=O  105 ± 1
C=BCO  193 ± 1

CN(C)/C=C/C=C/O[Si](C)(C)C  0
CN(C)/C=C/C(C=O)[Si](C)(C)C  74 ± 4
CN(C)/C=C/C(=C/O)[Si](C)(C)C  106 ± 4

CP(C)C/N=C1/COCO1  0
CP(C)COCOCC#N  36 ± 3
CP(C)COC1OCC1=N  103 ± 3
CP(C)COC1N[C]CO1  140 ± 3

C=C(CC)CC(=O)Br  0
C=CCCCC(=O)Br  7 ± 2
O=C(Br)CC1CCC1  19 ± 2
O/C(Br)=C/C1CCC1  102 ± 2

CO/C=C/C([SiH3])C=O  0
COC(C=O)/C=C/[SiH3]  21 ± 2
COC(/C=C/[SiH3])=C/O  34 ± 2
CO[C@H]1[C@H](O)[C@@H]1C=[SiH2]  171 ± 2

CC(Cl)(Cl)C#N  0
CC(Cl)=C=NCl  185 ± 2
CC1=C(Cl)N1Cl  309 ± 2
CC#CN(Cl)Cl  365 ± 2